Loss of methanol, calculated (electronic energies, gas phase; products apart; closed-shell steps only)

barrier, reaction energy in kcal/mol
CCC(Cl)(NS)OC>>CC/C(Cl)=N\S.CO  57.6 ± 0.6  15.1 ± 0.6
CON(C)CC(O)([SiH3])Cl>>C=NCC(O)([SiH3])Cl.CO  62.0 ± 0.7  -16.6 ± 0.7
C=CC(CC)(OC)C(=S)Cl>>C=C/C(=C\C)C(=S)Cl.CO  69.7 ± 0.7  12.9 ± 0.7
CNSC(C)(OC)C(C)C>>CNSC(C)=C(C)C.CO  66.7 ± 0.7  15.1 ± 0.7
C=CC(C)COOC>>C=CC(C)C=O.CO  39.9 ± 2.0  -49.0 ± 0.3
CC[C@@H](OC)[C@H](O)OC>>CCC(C=O)OC.CO  47.0 ± 0.4  16.4 ± 0.4
BC[C@@H](CN)[C@H](N)OC>>BCC(C=N)CN.CO  56.7 ± 0.6  17.9 ± 0.6
COC(N)(N)N(C)C=S>>CN(C=S)C(=N)N.CO  40.8 ± 0.6  8.9 ± 0.6
CNCC(=S)N(C)C(=N)OC>>CNCC(=S)N(C)C#N.CO  68.6 ± 0.8  19.1 ± 0.8
CCC1=NCCC1OC>>CCC1=CCC=N1.CO  73.3 ± 0.6  13.9 ± 0.6